Calculated reactions (gas phase, no zero-point energy; closed-shell steps only)

**C=C(C)C(C)(N)CSC**
* C=C(C)/C(C)=C/SC.N, barrier 67.1 ± 0.6 kcal/mol
* C=C(C)C(=C)CSC.N, barrier 70.0 ± 0.6 kcal/mol
* C=C(C)C(C)(CS)NC, barrier 75.5 ± 0.6 kcal/mol
* C=C(C)C(C)=N.CSC, barrier 94.6 ± 0.6 kcal/mol

* * *

**CO/C(CN)=C1\CNOP1**
* CO[C@@]1(CN)[C@H]2CNOP21, barrier 52.1 ± 2.1 kcal/mol
* CO[C@@]1([C@H]2CNOP2)CN1, barrier 71.8 ± 0.7 kcal/mol